Loss of ketene, calculated reaction energy (gas phase, electronic energies; products apart; closed-shell steps only; from a machine-learned potential)

reaction energy in kJ/mol
C=COC1(O)C(=C)CNC1=C | C=C1CNC(C)=C1O.C=C=O | +10 ± 3
CC(=O)O/C=C\CCl | C=C=O.O=CCCCl | +120 ± 2
CC(=O)N/C=C/CCl | C=C=O.N=CCCCl | +161 ± 2
C=C(O)C(N)(Br)CC | C=C=O.CCC(N)Br | +75 ± 2
CCCC(C)(C)C=C=O | C=C=O.CCC=C(C)C | +89 ± 2
C=COC(C)C(=C\C)/N=N/C | C/C=C(CC)\N=N\C.C=C=O | +20 ± 3
CC(=O)C/C=C\CCl | C=C=O.C=CCCCl | +116 ± 2
C/C=C/C(C)(C)C(C)=O | C=C=O.CCC=C(C)C | +116 ± 2